Retro-[4+2] cycloaddition, calculated barrier and reaction energy (electronic energies, gas phase; products apart; ±0.03 eV)

barrier, reaction energy in eV
C=C1O[C@H]2C=C(C)[C@@]12C>>C=C=O.CC1=C(C)C=C1  2.07  +1.79
OC1OCNC2=C1C2>>C=O.N=C1C/C1=C\O  1.19  +0.51
CC1=C=C(N)C(S)CO1>>C=CS.CC(=O)C#CN  2.05  +0.51
ClCC1CC=C=CO1>>C#CC=C.O=CCCl  1.63  +0.12
C[C@H]1O[C@@H](N)OC=C1CCl>>C/C=C(/C=O)CCl.NC=O  1.03  +0.09